Lowest calculated barriers found (electronic energies, gas phase; relative to separate molecules; products apart, ions in contact; closed-shell steps only; from a machine-learned potential)

C=CC(S/C=C/OC)P(C)C

| product | barrier (kcal/mol) | reaction energy (kcal/mol) | kind |
|---|---|---|---|
| COC(C=S)C/C=C/P(C)C | 27.0 ± 0.8 | +1.5 ± 0.8 | [3,3] sigmatropic shift |
| C/C=C/S/C=C/OC.C=PC | 46.7 ± 0.8 | +29.6 ± 0.8 |  |
| C=C=CP(C)C.COCC=S | 62.0 ± 0.8 | +37.9 ± 0.8 |  |
| C#CSC(C=C)P(C)C.CO | 75.5 ± 0.8 | +35.1 ± 0.8 | loss of methanol |

C/[S+]=C/CO

| product | barrier (kcal/mol) | reaction energy (kcal/mol) | kind |
|---|---|---|---|
| C[S+]1CC1O | 23.5 ± 0.4 | -6.1 ± 0.3 |  |
| C[SH+]C1CO1 | 45.6 ± 0.3 | +23.6 ± 0.3 |  |
| C=C=[S+]C.O | 54.3 ± 0.4 | +16.5 ± 0.3 | loss of water |
| C=C[S+](C)O | 67.3 ± 0.4 | +5.8 ± 0.4 | [1,3] shift of a group |

COCC(=O)Oc1ccccc1

| product | barrier (kcal/mol) | reaction energy (kcal/mol) | kind |
|---|---|---|---|
| COC=C=O.Oc1ccccc1 | 73.9 ± 0.5 | +43.6 ± 0.5 |  |
| CO/C=C(/O)Oc1ccccc1 | 76.0 ± 0.5 | +25.7 ± 0.5 | [1,3] hydrogen shift |
| COCC(=O)O.c1ccccc#1 | 99.0 ± 0.5 | +74.7 ± 0.5 |  |

C/C(=C/O)NN.OC1=NCC1

| product | barrier (kcal/mol) | reaction energy (kcal/mol) | kind |
|---|---|---|---|
| C[C@@](C=O)(NN)[C@]1(O)CCN1 | 23.6 ± 0.8 | -21.0 ± 0.8 | addition |
| C/C(=N\N)[C@@H](O)[C@@]1(O)CCN1 | 25.4 ± 0.8 | -27.9 ± 0.8 | addition |
| CC(CO)(NN)N1CC=C1O | 49.5 ± 0.8 | -2.1 ± 0.8 | addition |

N=CC(O)=S

| product | barrier (kcal/mol) | reaction energy (kcal/mol) | kind |
|---|---|---|---|
| [NH2+]=CC(=O)[S-] | 15.6 ± 0.4 | +12.3 ± 0.3 | [1,4] hydrogen shift |
| N=CC(=O)S | 33.1 ± 0.3 | -0.4 ± 0.3 | [1,3] hydrogen shift |
| OC1=CNS1 | 59.7 ± 2.0 | +35.4 ± 0.3 | ring closure (ring of 4) |
| OC1(S)C=N1 | 64.4 ± 2.0 | +38.9 ± 0.3 |  |
| O[C@@]12N[C@@H]1S2 | 66.8 ± 0.3 | +57.0 ± 0.4 |  |
| N=C=C(O)S | 76.4 ± 0.4 | +30.5 ± 0.3 | [1,3] hydrogen shift |
| C#N.O.[C-]#[S+] | 81.4 ± 2.0 | +52.7 ± 0.4 |  |
| OC1NC1=S | 85.8 ± 0.5 | +31.1 ± 0.4 |  |

O[C@@]12CC[C@@H](NC1)OC2

| product | barrier (kcal/mol) | reaction energy (kcal/mol) | kind |
|---|---|---|---|
| OCC1(O)CCC=NC1 | 52.1 ± 0.6 | +2.5 ± 0.6 |  |
| OCC1(O)CC=CNC1 | 56.5 ± 0.6 | +2.9 ± 0.6 |  |
| CCC1NCC(=O)CO1 | 85.8 ± 0.6 | +2.9 ± 0.6 |  |
| COC1CCC(=O)CN1 | 89.3 ± 0.6 | +3.0 ± 0.6 |  |
| CNC1CCC(=O)CO1 | 89.5 ± 0.6 | +3.1 ± 0.6 |  |